Hydrogen shift, carried by another molecule: 7 computed examples (gas phase, no zero-point energy; reactants and products apart; closed-shell steps only; ±3 kJ/mol)

(reaction energy, barrier; kJ/mol)
- C/C=C\N=C\C.C=C(F)NN → C/C(F)=N\N.C/C=C\N=C\C: -46, 273
- C=COC.N#CCBr → C=COC.N=C=CBr: +109, 286
- C#[N+][O-].[SiH3]CBr → [C-]#[N+]O.[SiH3]CBr: +61, 287
- C#[N+][O-].COCBr → COCBr.[C-]#[N+]O: +61, 302
- C#[N+][O-].N#CCCBr → N#CCCBr.[C-]#[N+]O: +61, 303
- C#[N+][O-].FC(F)(F)CBr → FC(F)(F)CBr.[C-]#[N+]O: +61, 303
- C#CCCBr.c1ccoc1 → C=C=CCBr.c1ccoc1: -2, 354